Loss of hydrogen bromide, calculated barrier and reaction energy (electronic energies, gas phase; products apart; closed-shell steps only; machine-learned potential)

barrier, reaction energy in kJ/mol
C=C(N)C(C)(C)C(C)(O)Br → Br.C=C(N)C(C)(C)C(C)=O: 99 ± 3, 38 ± 3
C[C@H](N)[C@](O)(Br)CC(=N)F → Br.CC(N)/C(O)=C/C(=N)F: 113 ± 3, 52 ± 3
CSNCBr → Br.C=NSC: 125 ± 2, 75 ± 2
CC(C)(CO)C(=O)Br → Br.CC1(C)COC1=O: 130 ± 3, 55 ± 3
C[C@H](N)[C@](O)(Br)CC(=N)F → Br.CC(N)C(=O)CC(=N)F: 148 ± 3, 68 ± 3
CC(S)=C=C(Br)ON → Br.C=C(S)C#CON: 149 ± 2, 119 ± 2
CCNCC(C)(Br)CN → Br.C=C(CN)CNCC: 195 ± 3, 106 ± 3
CPC[C@](C)(Br)[C@@H](C)S → Br.C=C(CPC)C(C)S: 195 ± 3, 88 ± 3
C=C1CCC(C)(Br)C1=O → Br.C=C1CCC(=C)C1=O: 213 ± 3, 94 ± 3
CCC(C)(C)CC(C)Br → Br.C=CCC(C)(C)CC: 214 ± 3, 87 ± 3
C[C@]1(Br)[C@H](Cl)C(=S)[C@@H]2ON21 → Br.C=C1[C@H](Cl)C(=S)[C@@H]2ON12: 231 ± 3, 96 ± 3
CCC(=O)C(C)Br → Br.C=CC(=O)CC: 239 ± 2, 87 ± 2